Computed reactions, easiest found (gas phase, electronic energies; relative to separate molecules; machine-learned potential, ±3 kJ/mol)

reaction, reaction energy, barrier (kJ/mol)
CC(C=O)C=O.O=CC(=O)Cl -> C/C(C=O)=C/OC(O)C(=O)Cl | -51 | 96
CC(C=O)C=O.O=CC(=O)Cl -> C/C(C=O)=C/OC(O)(Cl)C=O | -20 | 128